Isomers by computed energy, kcal/mol (gas phase, electronic energies; best shapes found; machine-learned potential, ±0.6 kcal/mol)

| isomer | energy |
|---|---|
| C=CC(C)(F)N=C=S | 0.0 |
| C/C(F)=C\CSC#N | 3.7 |
| C=C/C(C)=N/C(F)=S | 8.4 |

| isomer | energy |
|---|---|
| C=C(C#CCC)CNC | 0.0 |
| CC=C=C=C(C)CNC | 7.1 |
| CCC1=C=C(C)CN1C | 11.0 |
| C=C1/C(=C\CC)C1NC | 16.3 |